Calculated reaction energies (gas phase, no zero-point energy; reactants and products apart; closed-shell steps only)

Reactions of O=CSN(O)C(=O)O
  O=NC(=O)O.OC=S   ΔE 30.7 ± 2.1 kcal/mol
  O=C([O-])N(O)/[S+]=C\O   ΔE 30.4 ± 0.6 kcal/mol  ([1,6] hydrogen shift)
  O=C=O.O=CSNO   ΔE -5.0 ± 0.6 kcal/mol  (loss of carbon dioxide)
  O=COC(=O)N(O)S   ΔE 11.1 ± 0.6 kcal/mol
  O=C(O)N=S.O=CO   ΔE -7.1 ± 2.1 kcal/mol  (loss of formic acid)
  O=C(O)N1OC(O)S1   ΔE 19.2 ± 0.6 kcal/mol

* * *

Reactions of BN=C=O.CN(C)SCO
  BNC(=O)OCSN(C)C   ΔE -25.5 ± 0.7 kcal/mol  (addition)

* * *

Reactions of CC1(C)CC=CC1N
  CC1(C)C=CC=C1.N   ΔE 11.7 ± 0.6 kcal/mol  (loss of ammonia)
  CC1(C)CC[C@@H]2N[C@@H]21   ΔE 7.7 ± 0.6 kcal/mol
  CC(C)C/C=C\C=N   ΔE 10.8 ± 0.6 kcal/mol

* * *

Reactions of CNNC(C)C(C)C
  CC(=N)C(C)C.CN   ΔE -10.6 ± 0.6 kcal/mol  (loss of methylamine)
  C.CN/N=C/C(C)C   ΔE 8.1 ± 0.6 kcal/mol  (loss of methane)

* * *

Reactions of O=C(Cl)C1=C(NO)OC1
  O/N=C1\OC\C1=C(\O)Cl   ΔE 5.3 ± 0.6 kcal/mol  ([1,5] hydrogen shift)
  Cl.O=C=C1CO/C1=N\O   ΔE 22.0 ± 0.6 kcal/mol  (loss of hydrogen chloride)
  C=C(C(=O)Cl)C(=O)NO   ΔE -30.9 ± 0.6 kcal/mol  (ring opening)
  O=C=C(CCl)C(=O)NO   ΔE -22.2 ± 0.6 kcal/mol
  O/C(Cl)=C1/COC12NO2   ΔE 22.9 ± 0.6 kcal/mol
  OC1(Cl)ONC2=C1CO2   ΔE 36.5 ± 0.7 kcal/mol
  O=C(Cl)[C@@H]1CO[C@]12NO2   ΔE 5.2 ± 0.7 kcal/mol
  O=C(Cl)C(=C=NO)CO   ΔE -0.4 ± 0.6 kcal/mol

* * *

Reactions of CC#CC(O)(S)Cl
  CC#CC(=O)S.Cl   ΔE -3.9 ± 0.5 kcal/mol  (loss of hydrogen chloride)
  CC#CC(O)=S.Cl   ΔE -2.6 ± 0.5 kcal/mol  (loss of hydrogen chloride)
  CC#CC(=S)Cl.O   ΔE 5.4 ± 0.5 kcal/mol  (loss of water)
  CC#CC(=O)Cl.S   ΔE 0.4 ± 0.5 kcal/mol  (loss of hydrogen sulfide)

* * *

Reactions of C=CCC(OCC)P(Cl)OC
  C=CC/C(OCC)=P\OC.Cl   ΔE 36.0 ± 0.8 kcal/mol  (loss of hydrogen chloride)
  C=C.C=CCC(O)P(Cl)OC   ΔE 17.3 ± 0.8 kcal/mol  (loss of ethylene)
  C=CCC(=O)P(Cl)OC.CC   ΔE 5.2 ± 0.8 kcal/mol  (loss of ethane)
  COP(Cl)[C@@H]1C[C@@H](C)[C@H](C)O1   ΔE -22.6 ± 0.8 kcal/mol
  CCOC1CCCCOP1Cl   ΔE -20.4 ± 0.8 kcal/mol

* * *

Reactions of B[C@@H]1N=N[C@H]1C(=C=C)CBr
  B/C=N\N=C/C(=C=C)CBr   ΔE -8.9 ± 0.7 kcal/mol  (ring opening)
  B/C=C\C(=C=C)CBr.N#N   ΔE -62.0 ± 0.7 kcal/mol  (retro-[2+2] cycloaddition)
  B/C=N/N=C/C(=C=C)CBr   ΔE -14.9 ± 0.7 kcal/mol  (ring opening)

* * *

Reactions of B[C@@H](CS)[C@@H](ON)OCCl
  BCC(ON)OCCl.C=S   ΔE 27.4 ± 0.7 kcal/mol

* * *

Reactions of CCS[C@@]1(C)C[Si@H]1CN
  CC1=C[SiH]1CN.CCS   ΔE 26.7 ± 0.7 kcal/mol

* * *

Reactions of C=C(C)P1OS1
  C=C(C)P(=O)=S   ΔE -43.3 ± 0.4 kcal/mol  (ring opening)

* * *

Reactions of COCC1(C)[C@@H](C)[C@@H]1C
  C=CC(C)(CC)COC   ΔE -3.8 ± 0.4 kcal/mol
  C=O.C[C@H]1[C@H](C)C1(C)C   ΔE 9.3 ± 0.4 kcal/mol  (loss of formaldehyde)